Loss of water, calculated (electronic energies, gas phase; closed-shell steps only)

barrier in kcal/mol
O=CC(O)(O)S | O.O=CC(O)=S | 34.8 ± 0.4
O/C=C(/[SiH3])C(O)F | O.O=C/C([SiH3])=C/F | 35.1 ± 0.5
C[C@@](O)(S)[C@]1(Cl)CC=CC1=N | CC(=S)C1(Cl)CC=CC1=N.O | 48.4 ± 0.8
CN[C@@H](O)[C@@]1(SN)CN1 | C/N=C/C1(SN)CN1.O | 49.2 ± 0.6
CC1(O)CCNCN1 | CC1=NCNCC1.O | 49.6 ± 0.6
CC(C)(O)C(C)(C)OCO | CC1(C)OCOC1(C)C.O | 54.0 ± 0.4
N[C@@H](O)O[C@@H](O)OC=O | N=COC(O)OC=O.O | 56.1 ± 0.6
O=NC1=CCCOC1O | O.O=NC1=COCC=C1 | 56.2 ± 0.7
NC(O)C/C(S)=C/O | N/C=C/C(S)=C/O.O | 57.6 ± 0.6
NC(=C=CO)C[SiH3] | C#C/C(N)=C/[SiH3].O | 59.9 ± 0.5
C/C(=C/C(=O)O)CN | C/C(C=C=O)=C\N.O | 63.6 ± 0.6
C=CCP(C)O | C=C/C=P/C.O | 63.7 ± 0.4
CN[C@@H]1NCC(=O)[C@]1(N)O | CNC1NCC(=O)C1=N.O | 67.7 ± 0.7
C=CC(C)(O)P(C)C | C=CC(=C)P(C)C.O | 68.4 ± 0.6
CC1=C(PO)CCC1 | C=C1CCCC1=P.O | 68.9 ± 0.6
CC[C@@H](O)OC[C@@H](F)CF | C/C=C/OCC(F)CF.O | 70.0 ± 0.7
CC/C(=C\C(C)(O)CO)NC | C=C(/C=C(\CC)NC)CO.O | 70.1 ± 0.8
C#CC(O)(CC)C(C)C | C#CC(CC)=C(C)C.O | 70.7 ± 0.4
CC(C)(O)C(C)(C)OCO | C=C(C)C(C)(C)OCO.O | 72.1 ± 0.4
CC(/C=C/ON)CO | C=C(C)/C=C/ON.O | 74.4 ± 0.6
C/C(O)=C(\C)OCC(C)O | C=CCO/C(C)=C(/C)O.O | 75.0 ± 0.4
CC(O)(CO)/N=C/Cl | CC(=C/O)/N=C/Cl.O | 80.9 ± 0.6
CCC(C)(C)C(=S)/N=C\O | O.[C-]#[N+]C(=S)C(C)(C)CC | 82.5 ± 0.7
C#C/C(=C\CC)C(O)Cl | C#CC(=C\Cl)/C=C/C.O | 84.6 ± 0.6
C[C@@H](O)[C@@]1(O)C[C@H]1ON | C[C@@H](O)C1=C[C@H]1ON.O | 87.3 ± 0.6